Computed reactions, easiest found (gas phase, no zero-point energy; reactants and products apart; closed-shell steps only)

# C[C@]1(N=O)[C@H]2ON21
→ C/C(N=O)=N\C=O: Ea = 45 ± 9 kJ/mol, energy change -326 ± 2 kJ/mol
# C=C1N=CC1O.CNC1=CSC1
→ C=C1N[C@H]([C@H]2SC/C2=N\C)[C@H]1O: Ea = 41 ± 4 kJ/mol, energy change -145 ± 4 kJ/mol
→ C=C1N[C@H]([C@H]2SC=C2NC)[C@H]1O: Ea = 79 ± 4 kJ/mol, energy change -123 ± 4 kJ/mol
# CBC=C(O)O
→ B=CC(=O)O.C: Ea = 171 ± 2 kJ/mol, energy change 136 ± 2 kJ/mol
→ CBC=C=O.O: Ea = 204 ± 2 kJ/mol, energy change 39 ± 2 kJ/mol
→ CBCC(=O)O: Ea = 212 ± 2 kJ/mol, energy change -48 ± 2 kJ/mol
# COCOC(=O)CC(=O)F
→ COCOC(=O)C=C=O.F: Ea = 261 ± 3 kJ/mol, energy change 102 ± 3 kJ/mol
→ COCO/C(O)=C/C(=O)F: Ea = 278 ± 3 kJ/mol, energy change 32 ± 3 kJ/mol
→ COCOC(=O)/C=C(\O)F: Ea = 305 ± 3 kJ/mol, energy change 33 ± 3 kJ/mol
→ COCO.O=C=CC(=O)F: Ea = 305 ± 3 kJ/mol, energy change 127 ± 3 kJ/mol
→ CO[C@H]1OC(=O)C[C@@]1(O)F: Ea = 370 ± 3 kJ/mol, energy change -4 ± 3 kJ/mol
→ C=O.COC(=O)CC(=O)F: Ea = 371 ± 3 kJ/mol, energy change 57 ± 3 kJ/mol
→ COCOC(=O)CF.[C-]#[O+]: Ea = 423 ± 3 kJ/mol, energy change 100 ± 3 kJ/mol
# C=N/N=C/NC.CC1(O)O[SiH2]1
→ C=N/N=C/C(C)(O)O[SiH2]NC: Ea = 75 ± 3 kJ/mol, energy change -236 ± 3 kJ/mol
→ CN/C=N/N(C)[Si@H]1O[C@]1(C)O: Ea = 107 ± 3 kJ/mol, energy change -148 ± 3 kJ/mol
→ C=NN/C=N\C.CC(=O)O[SiH3]: Ea = 122 ± 3 kJ/mol, energy change -128 ± 3 kJ/mol
# OC(S)(C#CCl)CF
→ FCC(=S)C#CCl.O: Ea = 171 ± 2 kJ/mol, energy change 41 ± 2 kJ/mol
→ O/C(CF)=C(/S)[C]Cl: Ea = 195 ± 3 kJ/mol, energy change 101 ± 2 kJ/mol
→ O=C(C#CCl)CF.S: Ea = 205 ± 2 kJ/mol, energy change 43 ± 2 kJ/mol
→ OC(Cl)=C=C(S)CF: Ea = 252 ± 2 kJ/mol, energy change -33 ± 2 kJ/mol
→ OC1(CF)S/C1=C/Cl: Ea = 264 ± 9 kJ/mol, energy change -77 ± 2 kJ/mol
→ OC1(S)C/C1=C(\F)Cl: Ea = 309 ± 2 kJ/mol, energy change -9 ± 2 kJ/mol
→ C#CCl.O=C(S)CF: Ea = 316 ± 2 kJ/mol, energy change 28 ± 2 kJ/mol
# C[Si](C)(Cl)CCCO
→ C[Si]1(C)CCCO1.Cl: Ea = 109 ± 2 kJ/mol, energy change 44 ± 2 kJ/mol
→ CCCO[Si](C)(C)Cl: Ea = 258 ± 2 kJ/mol, energy change -116 ± 2 kJ/mol
→ C=CC[Si](C)(C)Cl.O: Ea = 298 ± 2 kJ/mol, energy change 45 ± 2 kJ/mol
→ C[Si](C)(Cl)CCC=O.[H][H]: Ea = 379 ± 2 kJ/mol, energy change 98 ± 2 kJ/mol
→ CC(O)C[Si](C)(C)Cl: Ea = 403 ± 2 kJ/mol, energy change -15 ± 2 kJ/mol
→ C[Si]1(Cl)CCCC1.O: Ea = 408 ± 9 kJ/mol, energy change -2 ± 2 kJ/mol
# CCC(=O)/C=C(/C)CC
→ CC/C(O)=C/C1(C)CC1: Ea = 261 ± 2 kJ/mol, energy change 76 ± 2 kJ/mol
→ C=C(/C=C(\O)CC)CC: Ea = 266 ± 2 kJ/mol, energy change 44 ± 2 kJ/mol
→ CCC1=C[C@H](C)[C@H](C)O1: Ea = 276 ± 2 kJ/mol, energy change 8 ± 2 kJ/mol
→ C=C(C)/C=C(/CC)OC: Ea = 334 ± 2 kJ/mol, energy change 104 ± 2 kJ/mol
→ C/C=C(/C)C=C=O.CC: Ea = 351 ± 2 kJ/mol, energy change 111 ± 2 kJ/mol